Calculated reactions, lowest barriers found (electronic energies, gas phase; reactants and products apart; closed-shell steps only)

reactant: CS(=O)CC(=O)SCCl
product: C[S+](O)/C=C(\[O-])SCCl
barrier: 1.81 ± 0.03 eV
reaction energy: +0.61 ± 0.03 eV

reactant: CS(=O)CC(=O)SCCl
product: C[S+](O)/C=C(/[O-])SCCl
barrier: 1.90 ± 0.03 eV
reaction energy: +0.73 ± 0.03 eV

reactant: CS(=O)CC(=O)SCCl
product: C=S.CS(=O)CC(=O)Cl
barrier: 2.18 ± 0.03 eV
reaction energy: +1.16 ± 0.03 eV

reactant: CS(=O)CC(=O)SCCl
product: [CH2-][S+](O)CC(=O)SCCl
barrier: 2.24 ± 0.03 eV
reaction energy: +1.24 ± 0.03 eV

reactant: CS(=O)CC(=O)SCCl
product: [CH2-][S+](C)OC(=O)SCCl
barrier: 2.25 ± 0.03 eV
reaction energy: +0.65 ± 0.03 eV

reactant: CS(=O)CC(=O)SCCl
product: CS(=O)CC(=S)OCCl
barrier: 2.70 ± 0.03 eV
reaction energy: +0.51 ± 0.03 eV

reactant: CS(=O)CC(=O)SCCl
product: CS(=O)/C=C(\O)SCCl
barrier: 2.80 ± 0.03 eV
reaction energy: +0.40 ± 0.03 eV

reactant: C=C(C)CC(=S)C(O)OC
product: C=C(C)CC(=S)C=O.CO
barrier: 2.05 ± 0.03 eV
reaction energy: +0.68 ± 0.03 eV

reactant: C=C(C)CC(=S)C(O)OC
product: COC1OC(C)(C)CC1=S
barrier: 2.46 ± 0.03 eV
reaction energy: -0.49 ± 0.03 eV

reactant: C=C(C)CC(=S)C(O)OC
product: C=C1CS[C@@H]([C@H](O)OC)C1
barrier: 2.59 ± 0.09 eV
reaction energy: -0.64 ± 0.03 eV

reactant: C=C(C)CC(=S)C(O)OC
product: C=C1CS[C@@H]([C@@H](O)OC)C1
barrier: 2.70 ± 0.09 eV
reaction energy: -0.61 ± 0.03 eV

reactant: C=C(C)CC(=S)C(O)OC
product: CO[C@@H]1OC[C@H](C)CC1=S
barrier: 3.23 ± 0.03 eV
reaction energy: -0.41 ± 0.03 eV

reactant: C=C(C)CC(=S)C(O)OC
product: COC(O)C(=S)C=C(C)C
barrier: 3.42 ± 0.03 eV
reaction energy: -0.02 ± 0.03 eV

reactant: C=C(C)CC(=S)C(O)OC
product: C=C(C)CC=S.COC=O
barrier: 3.50 ± 0.03 eV
reaction energy: +0.19 ± 0.03 eV

reactant: C=C(C)CC(=S)C(O)OC
product: CC1(C)COC(O)C(=S)C1
barrier: 4.12 ± 0.09 eV
reaction energy: -0.94 ± 0.03 eV

reactant: CC(=C=S)CN.N#CC1CN1
product: CC(CN)C(=S)N=C=C1CN1
barrier: 2.34 ± 0.03 eV
reaction energy: +0.51 ± 0.03 eV

reactant: C=P.O=C(O)Cc1ccc[nH]1
product: CPOC(=O)Cc1ccc[nH]1
barrier: 0.57 ± 0.03 eV
reaction energy: -1.47 ± 0.03 eV

reactant: C=P.O=C(O)Cc1ccc[nH]1
product: O=C(O)/C=C1\NC=CC1CP
barrier: 0.97 ± 0.03 eV
reaction energy: -0.66 ± 0.03 eV

reactant: C=P.O=C(O)Cc1ccc[nH]1
product: CPC1C=CN=C1CC(=O)O
barrier: 1.40 ± 0.03 eV
reaction energy: -0.69 ± 0.03 eV

reactant: C=P.O=C(O)Cc1ccc[nH]1
product: CPC1C=NC(CC(=O)O)=C1
barrier: 1.48 ± 0.03 eV
reaction energy: -0.66 ± 0.03 eV

reactant: C=P.O=C(O)Cc1ccc[nH]1
product: O=C(O)CC1=CC(CP)C=N1
barrier: 1.73 ± 0.04 eV
reaction energy: -0.31 ± 0.03 eV

reactant: C=P.O=C(O)Cc1ccc[nH]1
product: C=POC(O)Cc1ccc[nH]1
barrier: 1.88 ± 0.03 eV
reaction energy: -0.52 ± 0.03 eV

reactant: C=P.O=C(O)Cc1ccc[nH]1
product: CPn1cccc1CC(=O)O
barrier: 1.88 ± 0.03 eV
reaction energy: -1.45 ± 0.03 eV

reactant: CSc1ccc[nH]1.Cl
product: CSC1(Cl)C=CCN1
barrier: 0.78 ± 0.03 eV
reaction energy: +0.31 ± 0.02 eV

reactant: CSc1ccc[nH]1.Cl
product: CSC1(Cl)CC=CN1
barrier: 0.84 ± 0.02 eV
reaction energy: +0.24 ± 0.02 eV

reactant: CSc1ccc[nH]1.Cl
product: CS[C@@H]1C=C[C@@H](Cl)N1
barrier: 1.11 ± 0.02 eV
reaction energy: +0.32 ± 0.02 eV

reactant: CSc1ccc[nH]1.Cl
product: CSC1=CCC(Cl)N1
barrier: 1.11 ± 0.02 eV
reaction energy: +0.13 ± 0.02 eV

reactant: CSc1ccc[nH]1.Cl
product: CS[C@@H]1NC=C[C@H]1Cl
barrier: 1.33 ± 0.03 eV
reaction energy: +0.28 ± 0.02 eV

reactant: CC(=O)SCc1ccncc1
product: C=C1C=CN=CC1OC(C)=S
barrier: 2.77 ± 0.03 eV
reaction energy: +1.94 ± 0.03 eV

reactant: CC(=O)SCc1ccncc1
product: C=C=O.SCc1ccncc1
barrier: 2.93 ± 0.03 eV
reaction energy: +1.56 ± 0.03 eV

reactant: CC(=O)SCc1ccncc1
product: C[C@@]12O[C@H]3C=N[C@@H]1C=C3CS2
barrier: 3.67 ± 0.04 eV
reaction energy: +3.32 ± 0.04 eV

reactant: CC(=O)SCc1ccncc1
product: C=C1O[C@@H]2C=NC=C[C@H]2CS1
barrier: 3.84 ± 0.03 eV
reaction energy: +1.97 ± 0.03 eV

reactant: CC(=O)SCc1ccncc1
product: CC(=O)SCC1=C=CN=CC1
barrier: 4.83 ± 0.03 eV
reaction energy: +3.23 ± 0.03 eV

reactant: CC(=O)SCc1ccncc1
product: CC=O.S=Cc1ccncc1
barrier: 4.98 ± 0.03 eV
reaction energy: +1.44 ± 0.03 eV

reactant: O=C=C=NC#CC=C=O
product: O=C=C1N=C=C=CC1=O
barrier: 1.40 ± 0.03 eV
reaction energy: -0.26 ± 0.03 eV

reactant: CC(O)C(=O)S.O=C(Cl)NCS
product: CC(OC(=O)NCS)C(=O)S.Cl
barrier: 1.28 ± 0.04 eV
reaction energy: -0.39 ± 0.04 eV

reactant: CC(O)C(=O)S.O=C(Cl)NCS
product: CC(OC(=O)Cl)C(=O)S.NCS
barrier: 1.71 ± 0.04 eV
reaction energy: +0.36 ± 0.04 eV

reactant: CC(O)C(=O)S.O=C(Cl)NCS
product: C[C@@H](O[C@@](O)(Cl)NCS)C(=O)S
barrier: 1.73 ± 0.04 eV
reaction energy: +0.33 ± 0.04 eV